Easiest reactions found, calculated (gas phase, no zero-point energy; relative to separate molecules; products apart, ions in contact; closed-shell steps only)

Reactant: CSC(=O)C(=N)F
Product: CSC(=O)C#N.F
Barrier: 59.8 ± 0.5 kcal/mol
Reaction energy: 8.3 ± 0.5 kcal/mol

Reactant: CSC(=O)C(=N)F
Product: CSC(=O)F.[C-]#[NH+]
Barrier: 60.0 ± 0.5 kcal/mol
Reaction energy: 21.0 ± 0.5 kcal/mol

Reactant: CSC(=O)C(=N)F
Product: COC(=S)C(=N)F
Barrier: 66.5 ± 0.5 kcal/mol
Reaction energy: 14.1 ± 0.5 kcal/mol

Reactant: CSC(=O)C(=N)F
Product: F.N=C1CSC1=O
Barrier: 78.4 ± 0.5 kcal/mol
Reaction energy: 10.7 ± 0.5 kcal/mol

* * *

Reactant: C#[N+][O-].CN
Product: CN/C=N\O
Barrier: 16.2 ± 0.4 kcal/mol
Reaction energy: -33.5 ± 0.3 kcal/mol

Reactant: C#[N+][O-].CN
Product: NC/C=N\O
Barrier: 48.2 ± 0.4 kcal/mol
Reaction energy: -34.1 ± 0.4 kcal/mol

* * *

Reactant: BC.O=C/C=C/CF
Product: CBC(C=O)CCF
Barrier: -2.8 ± 0.6 kcal/mol
Reaction energy: -36.9 ± 0.6 kcal/mol

Reactant: BC.O=C/C=C/CF
Product: B[C@H](CF)[C@H](C)C=O
Barrier: 17.5 ± 0.6 kcal/mol
Reaction energy: -19.9 ± 0.6 kcal/mol

* * *

Reactant: N#CCN.O=[O+][O-]
Product: NCC1=NOOO1
Barrier: 17.5 ± 0.5 kcal/mol
Reaction energy: -19.5 ± 0.5 kcal/mol

Reactant: N#CCN.O=[O+][O-]
Product: N#CCNOOO
Barrier: 25.0 ± 2.1 kcal/mol
Reaction energy: -16.0 ± 0.5 kcal/mol

* * *

Reactant: CC(=O)NCN.Cl
Product: C=[NH2+].CC(N)=O.[Cl-]
Barrier: 15.6 ± 0.5 kcal/mol
Reaction energy: -2.3 ± 0.5 kcal/mol

Reactant: CC(=O)NCN.Cl
Product: C.NCNC(=O)Cl
Barrier: 62.8 ± 0.5 kcal/mol
Reaction energy: 0.7 ± 0.5 kcal/mol

* * *

Reactant: CCOC(C)(Cl)CCCCl
Product: C=C(CCCCl)OCC.Cl
Barrier: 34.6 ± 0.7 kcal/mol
Reaction energy: 19.2 ± 0.7 kcal/mol

Reactant: CCOC(C)(Cl)CCCCl
Product: CCO/C(C)=C\CCCl.Cl
Barrier: 35.8 ± 0.7 kcal/mol
Reaction energy: 21.5 ± 0.7 kcal/mol

Reactant: CCOC(C)(Cl)CCCCl
Product: C=CCC(C)(Cl)OCC.Cl
Barrier: 61.0 ± 0.7 kcal/mol
Reaction energy: 20.2 ± 0.7 kcal/mol

Reactant: CCOC(C)(Cl)CCCCl
Product: CCOC(CCl)CCCCl
Barrier: 66.4 ± 0.8 kcal/mol
Reaction energy: 7.5 ± 0.7 kcal/mol

Reactant: CCOC(C)(Cl)CCCCl
Product: C=C.CC(O)(Cl)CCCCl
Barrier: 66.9 ± 0.7 kcal/mol
Reaction energy: 18.6 ± 0.7 kcal/mol

Reactant: CCOC(C)(Cl)CCCCl
Product: C=C(Cl)CCCCl.CCO
Barrier: 75.2 ± 0.7 kcal/mol
Reaction energy: 22.2 ± 0.7 kcal/mol

Reactant: CCOC(C)(Cl)CCCCl
Product: C/C(Cl)=C\CCCl.CCO
Barrier: 76.8 ± 0.7 kcal/mol
Reaction energy: 22.6 ± 0.7 kcal/mol

* * *

Reactant: CN1C2=P3(C#CF)CC213
Product: C=C1N(C)C#P1C#CF
Barrier: 6.9 ± 0.6 kcal/mol
Reaction energy: -41.8 ± 0.6 kcal/mol

* * *

Reactant: C=CCCN.Oc1ccccc1
Product: NCC[C@H]1C[C@@]2(O)C=C[C@@H]1C=C2
Barrier: 36.4 ± 0.8 kcal/mol
Reaction energy: 4.5 ± 0.8 kcal/mol

Reactant: C=CCCN.Oc1ccccc1
Product: C[C@H](CCN)[C@@H]1C=CC=CC1=O
Barrier: 37.2 ± 0.9 kcal/mol
Reaction energy: -5.4 ± 0.8 kcal/mol

Reactant: C=CCCN.Oc1ccccc1
Product: NC/C=C/C[C@H]1C=CC=C[C@@H]1O
Barrier: 58.0 ± 0.9 kcal/mol
Reaction energy: 13.2 ± 0.8 kcal/mol